Loss of methylamine, calculated barrier and reaction energy (gas phase, no zero-point energy; products apart; closed-shell steps only; from a machine-learned potential)

(barrier, reaction energy; kcal/mol)
CNO/C=C(/N)NC → C/N=C(\N)C=O.CN: 11.0 ± 0.7, -40.0 ± 0.6
C=C(CC(N)NC)C(=O)O → C=C(CC=N)C(=O)O.CN: 52.3 ± 0.7, 17.6 ± 0.7
CNNC(F)C(=O)Br → CN.N=C(F)C(=O)Br: 55.2 ± 0.6, -4.8 ± 0.6
C#C[C@@](N)(C[C@H](C)OF)NC → C#CC(=N)CC(C)OF.CN: 57.3 ± 0.8, 14.7 ± 0.8
C=C(CCNC)OC → C=CC(=C)OC.CN: 61.3 ± 0.6, 16.4 ± 0.6
C=C(CN)CONC → C=C(C=O)CN.CN: 66.3 ± 0.6, -29.1 ± 0.6
NC[SiH2]O → CN.O=[SiH2]: 72.9 ± 0.3, 42.7 ± 0.3
CNC(C)C/C(N)=C(/C)O → C=CC/C(N)=C(/C)O.CN: 75.6 ± 0.7, 22.6 ± 0.7